Computed reactions and their energies (gas phase, electronic energies; reactants and products apart; closed-shell steps only; machine-learned potential, ±3 kJ/mol)

**CO/C(C)=C(\C)C[SiH3]**
  C/C=C(/C)C[SiH3].C=O   energy change 46 kJ/mol


**COCC(C)(N)C#N**
  C=C(C#N)COC.N   energy change 74 kJ/mol
  CC1(N)COCC1=N   energy change -3 kJ/mol
  CO[C@@H](N)[C@H](C)C#N   energy change -18 kJ/mol


**S=C[C@@H]1COC[C@@H]1S**
  S=CCOC/C=C\S   energy change 74 kJ/mol
  S[C@H]1S[C@H]2COC[C@H]21   energy change -17 kJ/mol
  S/C=C\CO/C=C/S   energy change 68 kJ/mol
  C1OC[C@@H]2SSC[C@H]12   energy change -103 kJ/mol
  C=S.SC1C=COC1   energy change 97 kJ/mol
  S.S=CC1C=COC1   energy change 67 kJ/mol
  SC(S)C1C=COC1   energy change -11 kJ/mol
  C=C(S)C(C=S)CO   energy change 32 kJ/mol
  S=CCCOCC=S   energy change 73 kJ/mol
  COCC(C=S)C=S   energy change 75 kJ/mol


**N#C[C@@](N)(CC=O)[C@H]1CO1**
  N#C[C@]1([C@H]2CO2)C[C@@H](O)N1   energy change 43 kJ/mol
  CC(=O)C(N)(C#N)CC=O   energy change -110 kJ/mol
  N#CC(N)(CC=O)CC=O   energy change -83 kJ/mol
  C[C@](N)(C#N)[C@H]1CO1.[C-]#[O+]   energy change -8 kJ/mol
  C=C=O.N=C=C(N)C1CO1   energy change 209 kJ/mol


**C=C(Cl)C(C)Br.N#C/C(Br)=C\O**
  C[C@@H](Br)[C@](C)(Cl)[C@@](Br)(C#N)C=O   energy change -89 kJ/mol
  C[C@@H](Br)[C@@H](Cl)C[C@](Br)(C#N)C=O   energy change -107 kJ/mol
  C[C@@H](Br)[C@H](Cl)C[C@](Br)(C#N)C=O   energy change -113 kJ/mol
  C[C@@H](Br)[C@]1(Cl)CN=C=C(Br)[C@@H]1O   energy change 88 kJ/mol
  C[C@@H](Br)[C@]1(Cl)C[C@](Br)(C#N)[C@@H]1O   energy change -87 kJ/mol


**CC(=O)CCC(N)(C#N)CN**
  C=N.CC(=O)CCC(N)=C=N   energy change 217 kJ/mol
  C=C(O)CCC(N)(C#N)CN   energy change 51 kJ/mol
  C.N#CC1(CN)CCC(=O)N1   energy change -27 kJ/mol


**C=CCCC(N)(C#N)C=O**
  C=CCCC(N)=C=N.[C-]#[O+]   energy change 108 kJ/mol
  C=CCC[C@@]1(C#N)N[C@@H]1O   energy change 64 kJ/mol
  N#CC1(C=O)CCCCN1   energy change -67 kJ/mol
  N=C1CC=CCC1(N)C=O   energy change -43 kJ/mol


**O=C[C@@H]1N[C@H]2C=C(CC2)CO1**
  C=C1CCC(NC(=O)C=O)C1   energy change -211 kJ/mol
  O=C/C=N/C1C=C(CO)CC1   energy change -102 kJ/mol
  O=C=CNC1C=C(CO)CC1   energy change -52 kJ/mol
  [C-]#[O+].[CH]OCC1=CC(N)CC1   energy change 150 kJ/mol
  C1=NC2C=C(CC2)CO1.[CH]O   energy change 325 kJ/mol
  O=C[C@@H]1[NH2+][C@H]2[C-]=C(CC2)CO1   energy change 260 kJ/mol


**CCO[C@@](Cl)(C(C)C)[C@@H](N)Cl**
  CCOC(Cl)(C=N)C(C)C.Cl   energy change 54 kJ/mol
  CCO/C(=C(/N)Cl)C(C)C.Cl   energy change 81 kJ/mol


**NCC(N)(F)C=S**
  F.N=C(C=S)CN   energy change 47 kJ/mol
  F.NCC(N)=C=S   energy change 90 kJ/mol
  NC[C@@]1(F)N[C@@H]1S   energy change 75 kJ/mol


**C[C@@]1(O)SN[C@H](F)C[C@H]1O**
  C[C@@]1(O)SN=CC[C@H]1O.F   energy change 31 kJ/mol
  CC(=O)[C@H](O)C[C@@H](F)NS   energy change 21 kJ/mol
  CC1(O)C(O)CC(F)[NH+]1[S-]   energy change 71 kJ/mol
  C[C@@H](F)NS[C@@](C)(O)C=O   energy change 17 kJ/mol


**CCN(N)C=S.S/C=C1\CN1**
  CCN(N)[C@@H](S)[C@H](S)C1=NC1   energy change -43 kJ/mol
  CCN(N)[C@@H](S)[C@H](S)C1=CN1   energy change 102 kJ/mol